Calculated reactions, lowest barriers found (gas phase, electronic energies; products apart; closed-shell steps only; machine-learned potential)

**O=C(Cc1ccc(Cl)cc1)OCc1ccncc1**

| product | reaction energy (kcal/mol) | barrier (kcal/mol) | kind |
|---|---|---|---|
| C=C1C=CN=CC1OC(=O)Cc1ccc(Cl)cc1 | 29.9 ± 1.3 | 60.2 ± 1.3 | [3,3] sigmatropic shift |

**COC(=O)CCCO**

| product | reaction energy (kcal/mol) | barrier (kcal/mol) | kind |
|---|---|---|---|
| COC1(O)CCCO1 | 8.9 ± 0.3 | 42.4 ± 0.3 |  |
| CO.O=C1CCCO1 | 10.9 ± 0.3 | 48.8 ± 0.3 | loss of methanol |
| C=CCC(=O)OC.O | 14.2 ± 0.3 | 72.8 ± 0.3 | loss of water |
| CO/C(O)=C\CCO | 29.2 ± 0.3 | 75.9 ± 0.3 | [1,3] hydrogen shift |
| CO.O=C=CCCO | 42.9 ± 0.3 | 78.5 ± 0.3 | loss of methanol |
| CO/C(O)=C/CCO | 25.3 ± 0.3 | 79.0 ± 0.3 | [1,3] hydrogen shift |
| C=CC(=O)OC.CO | 27.7 ± 0.3 | 89.2 ± 0.3 | loss of methanol |
| CO[C@]1(O)C[C@H]1CO | 38.6 ± 0.3 | 90.7 ± 0.3 |  |
| CCCOC(=O)OC | -3.9 ± 0.3 | 95.0 ± 0.3 |  |
| C=O.CCC(=O)OC | 19.6 ± 0.3 | 95.6 ± 0.3 | loss of formaldehyde |

**O=C(CO)OC[SiH3]**

| product | reaction energy (kcal/mol) | barrier (kcal/mol) | kind |
|---|---|---|---|
| OCC1OC[SiH2]O1 | -17.8 ± 0.5 | 53.1 ± 0.5 |  |
| OC1(OC[SiH3])CO1 | 34.1 ± 0.5 | 57.9 ± 0.5 |  |
| C=O.OC[SiH3].[C-]#[O+] | 38.5 ± 0.5 | 60.9 ± 0.5 |  |
| C1O[SiH2]1.O=CCO | 27.7 ± 0.5 | 64.4 ± 0.5 |  |
| C=[SiH2].O=C(O)CO | 28.6 ± 0.5 | 66.7 ± 0.5 |  |

**C=C(C)CC(=O)OCCO**

| product | reaction energy (kcal/mol) | barrier (kcal/mol) | kind |
|---|---|---|---|
| C=C(C)CC1(O)OCCO1 | 5.9 ± 0.4 | 45.7 ± 0.4 |  |
| C=C(C)CC(=O)O.C=CO | 11.9 ± 0.4 | 56.7 ± 0.4 |  |
| C=C(C)C=C=O.OCCO | 36.4 ± 0.4 | 76.1 ± 0.4 |  |
| CC1=CC(OCCO)OC1 | 15.8 ± 0.4 | 83.5 ± 0.5 |  |
| CC1(C)CC(=O)OC1CO | -19.1 ± 0.4 | 91.8 ± 0.4 |  |
| C=C1COC(OCCO)C1 | 22.7 ± 0.4 | 96.7 ± 0.4 |  |

**N#Cc1ccc(COC(=O)CC(N)=O)cc1**

| product | reaction energy (kcal/mol) | barrier (kcal/mol) | kind |
|---|---|---|---|
| C=C(O)OCc1ccc(C#N)cc1.N=C=O | 42.2 ± 1.1 | 53.8 ± 1.1 | loss of isocyanic acid |

**CCCOC(=O)CP(=O)(OC)OC**

| product | reaction energy (kcal/mol) | barrier (kcal/mol) | kind |
|---|---|---|---|
| CCCO/C(O)=C/P(=O)(OC)OC | 11.9 ± 0.9 | 55.9 ± 0.9 | [1,3] hydrogen shift |
| CCCOC(=O)C=P(O)(OC)OC | 28.9 ± 0.9 | 56.4 ± 0.9 | [1,3] hydrogen shift |
| C=CC.COP(=O)(CC(=O)O)OC | 16.9 ± 0.9 | 71.1 ± 0.9 | loss of propene |
| C=O.CCCOC(=O)C[PH](=O)OC | 47.0 ± 0.9 | 103.5 ± 0.9 | loss of formaldehyde |
| CCCOCP(=O)(OC)OC.[C-]#[O+] | 32.6 ± 0.9 | 114.0 ± 0.9 | loss of carbon monoxide |

**C#CCOC(=O)COS(C)(=O)=O**

| product | reaction energy (kcal/mol) | barrier (kcal/mol) | kind |
|---|---|---|---|
| C=C=COC(=O)COS(C)(=O)=O | 0.4 ± 0.8 | 44.9 ± 0.9 | [3,3] sigmatropic shift |
| C#CCOC1(O)COS(=C)(=O)O1 | 53.7 ± 0.8 | 60.0 ± 0.8 |  |
| C#CCOC(=O)COS(=C)(=O)O | 46.5 ± 0.9 | 70.2 ± 0.8 | [1,3] hydrogen shift |
| C#CCO.CS(=O)(=O)OC=C=O | 52.0 ± 0.8 | 79.8 ± 0.8 |  |

**COC(=O)COC(=O)CO[N+](=O)[O-]**

| product | reaction energy (kcal/mol) | barrier (kcal/mol) | kind |
|---|---|---|---|
| COC(=O)COC(=O)C=O.O=NO | -13.6 ± 0.9 | 43.3 ± 0.9 |  |
| COC(=O)COC1(O[N+](=O)[O-])CO1 | 36.8 ± 0.9 | 68.2 ± 0.9 |  |
| C=O.COC(=O)CO[N+](=O)[O-].[C-]#[O+] | 34.1 ± 0.9 | 81.0 ± 0.9 |  |

**N#CCOC(=O)C[N+](=O)[O-]**

| product | reaction energy (kcal/mol) | barrier (kcal/mol) | kind |
|---|---|---|---|
| N#CCOC(=O)/C=[N+](/[O-])O | 5.3 ± 0.7 | 57.9 ± 0.7 | [1,3] hydrogen shift |
| C=[N+]([O-])OC(=O)OCC#N | 15.0 ± 0.7 | 61.8 ± 0.7 | [1,3] shift of a group |
| N#CCOC(=O)CON=O | -0.8 ± 0.7 | 66.4 ± 0.7 | [1,2] shift of a group |
| C=[N+]([O-])OCC#N.O=C=O | 3.4 ± 0.7 | 79.3 ± 0.7 | loss of carbon dioxide |

**C#CCCOC(=O)CB(O)O**

| product | reaction energy (kcal/mol) | barrier (kcal/mol) | kind |
|---|---|---|---|
| C#CCCOC1(O)CB(O)O1 | 35.2 ± 0.8 | 51.7 ± 0.8 |  |
| C#CC=C.O=C(O)CB(O)O | 17.0 ± 0.8 | 57.1 ± 0.8 |  |
| C=C=CC(=O)CB(O)O.C=O | 30.8 ± 0.8 | 66.2 ± 0.8 | loss of formaldehyde |
| C#CCCO/C(O)=C/B(O)O | 18.5 ± 0.8 | 70.8 ± 0.8 | [1,3] hydrogen shift |
| OB(O)CC1(O)C=C=CCO1 | 40.0 ± 0.8 | 74.6 ± 0.8 |  |
| C#CCCO.O=C=CB(O)O | 33.4 ± 0.8 | 76.6 ± 0.8 |  |

**O=C(C[N+](=O)[O-])OCC(F)F**

| product | reaction energy (kcal/mol) | barrier (kcal/mol) | kind |
|---|---|---|---|
| O=C(/C=[N+](\[O-])O)OCC(F)F | 12.0 ± 0.8 | 58.7 ± 0.8 | [1,3] hydrogen shift |
| O=C(/C=[N+](/[O-])O)OCC(F)F | 11.2 ± 0.8 | 59.8 ± 0.8 | [1,3] hydrogen shift |
| C=[N+]([O-])OC(=O)OCC(F)F | 15.8 ± 0.8 | 63.4 ± 0.8 | [1,3] shift of a group |
| O=NOCC(=O)OCC(F)F | 0.6 ± 0.8 | 66.8 ± 0.8 | [1,2] shift of a group |
| C=[N+]([O-])OCC(F)F.O=C=O | 4.6 ± 0.8 | 80.4 ± 0.8 | loss of carbon dioxide |

**COP(=O)(OC)OCC(=O)OCCl**

| product | reaction energy (kcal/mol) | barrier (kcal/mol) | kind |
|---|---|---|---|
| COP(=O)(OC)O/C=C(\O)OCCl | 19.4 ± 0.9 | 54.4 ± 0.9 |  |
| COP1(O)(OCC(=O)OCCl)CO1 | 47.7 ± 0.9 | 71.1 ± 0.9 |  |
| COP(=O)(OC)O/C=C(/O)OCCl | 32.2 ± 0.9 | 77.9 ± 0.9 | [1,3] hydrogen shift |
| COP(=O)(OC)OC=C=O.OCCl | 47.9 ± 0.9 | 87.2 ± 0.9 |  |
| C=O.CO[PH](=O)OCC(=O)OCCl | 47.0 ± 0.9 | 106.9 ± 0.9 | loss of formaldehyde |